Loss of formaldehyde: 12 computed examples (gas phase, no zero-point energy; products apart; closed-shell steps only; ±0.6 kcal/mol)

reaction energy in kcal/mol
- COC(=S)S → C=O.S=CS: 24
- CCC(F)(C#CCO)CO → C=O.CCC(F)C#CCO: 23
- C=C(COC)CC(C)CC → C=C(C)CC(C)CC.C=O: 8
- C=NC(C)(C)C(C)CO → C=NC(C)(C)CC.C=O: 20
- C=CC(CO)N=N → C=C/C=N\N.C=O: 12
- CNCC(=N)CO → C=O.CNCC=N: 27
- COC[C@@]1(C)C=C[C@@]1(O)OC → C=O.COCC1(C)CC=C1O: 13
- OCCC1OCNN=C1CBr → C=O.CC1OCNN=C1CBr: 19
- C=C(N)C(C)NCO → C=C(N)C(C)N.C=O: 17
- N=C1CCOCOC1 → C=O.N=C1CCOC1: 18
- CC/C=C(\Cl)C(C)(F)CO → C=O.CCC/C(Cl)=C(/C)F: 22
- CC(C)=C=C(S)CO → C=O.CC(C)=C=CS: 22